Computed reactions, easiest found (electronic energies, gas phase; products apart)

C=C(CC)C(Br)C(C)(F)F
  CC/C(=C/C(C)(F)F)CBr   barrier 50 ± 2 kcal/mol, energy change -1 ± 1 kcal/mol
  C=C(F)C(Br)C(=C)CC.F   barrier 66 ± 1 kcal/mol, energy change 24 ± 1 kcal/mol
  CC[C@@]1(C)CC(F)(F)[C@@H]1Br   barrier 76 ± 2 kcal/mol, energy change 2 ± 1 kcal/mol